Easiest reactions found, calculated (gas phase, no zero-point energy; relative to separate molecules; from a machine-learned potential)

Start: CC1=C(C)N(O)C1=S

| product | barrier (kcal/mol) | reaction energy (kcal/mol) |
|---|---|---|
| CC(=C=S)/C(C)=N/O | 12.6 ± 0.6 | -12.6 ± 0.6 |
| CC1=NC(=S)C1(C)O | 45.8 ± 0.6 | -35.3 ± 0.6 |
| CC1=C(S)C1(C)N=O | 48.0 ± 0.6 | 28.4 ± 0.6 |
| C=C1C(C)=C(S)N1O | 64.3 ± 0.6 | 12.1 ± 0.6 |
| C[C@H]1C(=S)N2O[C@]12C | 66.3 ± 0.7 | 8.4 ± 0.6 |

Start: C/C(N)=C(\Cl)C#N

| product | barrier (kcal/mol) | reaction energy (kcal/mol) |
|---|---|---|
| CC(=N)C(Cl)=C=N | 53.4 ± 0.5 | 27.9 ± 0.5 |
| CC(=N)C(Cl)C#N | 60.3 ± 0.5 | 5.9 ± 0.5 |
| C=C([NH3+])[C-](Cl)C#N | 76.0 ± 0.6 | 49.5 ± 0.5 |
| C=C(N)C(Cl)=C=N | 89.4 ± 0.5 | 31.4 ± 0.5 |

Start: CC(/C=C\[SiH3])=C1\SCC1=N

| product | barrier (kcal/mol) | reaction energy (kcal/mol) |
|---|---|---|
| CC1C=C[SiH2]NC2=C1SC2 | 32.8 ± 0.7 | -26.9 ± 0.7 |

Start: CP(CS)SS.F[C@@H]1C2=C1[C@H]2Cl

| product | barrier (kcal/mol) | reaction energy (kcal/mol) |
|---|---|---|
| CP(CS[C@@]12[C@@H]([C@@H]1Cl)[C@H]2F)SS | 37.5 ± 1.1 | -69.2 ± 0.8 |